Calculated barriers (electronic energies, gas phase)

Start: C[C@]1(C=O)CC[C@@H]1C=S

| product | barrier (kcal/mol) |
|---|---|
| C=C(C=O)CC/C=C\S | 27.4 ± 0.7 |
| C=C(C=O)CC/C=C/S | 32.8 ± 0.6 |
| C[C@]12CCC1=CS[C@H]2O | 43.4 ± 0.6 |
| CC(=C=O)CC/C=C/S | 48.4 ± 0.6 |
| C=CC(C)(C=O)/C=C\S | 51.6 ± 2.1 |
| CC1(C=O)CC/C1=C/S | 60.0 ± 0.6 |
| C/C(=C\O)CCC=C=S | 61.0 ± 0.6 |
| CC12CCC1=CSOC2 | 69.6 ± 0.6 |

---

Start: C=C/C(C)=C(\C)C=O

| product | barrier (kcal/mol) |
|---|---|
| C=C(C=O)/C(C)=C\C | 40.0 ± 0.3 |
| CC1=CCC1(C)C=O | 47.4 ± 0.3 |
| C/C=C(/C)C(C)=C=O | 74.3 ± 0.3 |
| C=C[C@]1(C)C[C@@H]1C=O | 76.2 ± 2.0 |
| C[C@@]12[C@H]3CO[C@@H]1[C@]32C | 100.3 ± 0.5 |